Easiest reactions found, calculated (gas phase, no zero-point energy; reactants and products apart; closed-shell steps only; from a machine-learned potential)

Reactant: OC1CC(=S)ON1
Product: NOC(=S)CC=O
Barrier: 45.6 ± 0.5 kcal/mol
Reaction energy: 8.6 ± 0.5 kcal/mol

Reactant: OC1CC(=S)ON1
Product: O.S=C1CC=NO1
Barrier: 54.9 ± 0.5 kcal/mol
Reaction energy: 3.8 ± 0.5 kcal/mol

Reactant: OC1CC(=S)ON1
Product: C=C(S)ONC=O
Barrier: 60.6 ± 0.5 kcal/mol
Reaction energy: 15.4 ± 0.5 kcal/mol

Reactant: OC1CC(=S)ON1
Product: OC1C=C(S)ON1
Barrier: 62.8 ± 0.5 kcal/mol
Reaction energy: 12.4 ± 0.5 kcal/mol

Reactant: OC1CC(=S)ON1
Product: O.S=c1cc[nH]o1
Barrier: 63.2 ± 0.5 kcal/mol
Reaction energy: 6.3 ± 0.5 kcal/mol

Reactant: OC1CC(=S)ON1
Product: O[C@H]1C[C@]2(S)ON12
Barrier: 78.3 ± 0.5 kcal/mol
Reaction energy: 32.4 ± 0.5 kcal/mol

Reactant: C=C(F)CCF.N[C@H]1[C@@H](O)[C@@H]1Cl
Product: C[C@@](F)(CCF)O[C@@H]1[C@H](N)[C@H]1Cl
Barrier: 49.3 ± 0.8 kcal/mol
Reaction energy: -23.9 ± 0.8 kcal/mol

Reactant: C=C(F)CCF.N[C@H]1[C@@H](O)[C@@H]1Cl
Product: C[C@@](F)(CCF)N[C@H]1[C@@H](O)[C@@H]1Cl
Barrier: 54.6 ± 0.8 kcal/mol
Reaction energy: -26.4 ± 0.8 kcal/mol

Reactant: C=C(F)CCF.N[C@H]1[C@@H](O)[C@@H]1Cl
Product: N[C@@H]1[C@@H](Cl)[C@@H]1OC[C@@H](F)CCF
Barrier: 64.0 ± 0.9 kcal/mol
Reaction energy: -12.3 ± 0.8 kcal/mol

Reactant: CC(=O)/C(S)=C\NN
Product: C/C(O)=C(S)/C=N/N
Barrier: 7.7 ± 0.6 kcal/mol
Reaction energy: 1.5 ± 0.6 kcal/mol

Reactant: CC(=O)/C(S)=C\NN
Product: CC(O)/C([S-])=C\[NH+]=N
Barrier: 83.8 ± 2.1 kcal/mol
Reaction energy: 22.5 ± 0.6 kcal/mol

Reactant: NC1CBCS1
Product: [NH2+]=C1C[BH2-]CS1
Barrier: 29.3 ± 0.4 kcal/mol
Reaction energy: 9.9 ± 0.4 kcal/mol

Reactant: NC1CBCS1
Product: B1C=CSC1.N
Barrier: 43.6 ± 0.4 kcal/mol
Reaction energy: 3.1 ± 0.4 kcal/mol

Reactant: NC1CBCS1
Product: N/C=C\BCS
Barrier: 50.0 ± 0.4 kcal/mol
Reaction energy: 5.1 ± 0.4 kcal/mol

Reactant: NC1CBCS1
Product: SC[BH-]1CC=[NH+]1
Barrier: 50.5 ± 0.4 kcal/mol
Reaction energy: 7.4 ± 0.5 kcal/mol

Reactant: NC1CBCS1
Product: N=CCBCS
Barrier: 50.8 ± 0.4 kcal/mol
Reaction energy: 15.6 ± 0.4 kcal/mol

Reactant: CC1COC(O)=C1O
Product: C[C@H]1COC(=O)[C@@H]1O
Barrier: 55.2 ± 0.3 kcal/mol
Reaction energy: -28.2 ± 0.3 kcal/mol

Reactant: CC1COC(O)=C1O
Product: CC/C=C(/O)C(=O)O
Barrier: 64.5 ± 0.3 kcal/mol
Reaction energy: -25.0 ± 0.3 kcal/mol

Reactant: PC1=C(Cl)CCS1
Product: Cl[C@]12CCS[C@H]1P2
Barrier: 52.7 ± 2.1 kcal/mol
Reaction energy: 1.9 ± 0.5 kcal/mol

Reactant: PC1=C(Cl)CCS1
Product: PC(=S)C1(Cl)CC1
Barrier: 63.5 ± 2.1 kcal/mol
Reaction energy: 23.7 ± 0.5 kcal/mol

Reactant: PC1=C(Cl)CCS1
Product: P=C1SCC=C1Cl.[H][H]
Barrier: 72.8 ± 0.5 kcal/mol
Reaction energy: 27.7 ± 0.5 kcal/mol

Reactant: PC1=C(Cl)CCS1
Product: P=C1SCCC1Cl
Barrier: 73.4 ± 0.5 kcal/mol
Reaction energy: -3.7 ± 0.5 kcal/mol

Reactant: PC1=C(Cl)CCS1
Product: C/C=C(/Cl)C(P)=S
Barrier: 74.5 ± 0.5 kcal/mol
Reaction energy: 17.7 ± 0.5 kcal/mol

Reactant: PC1=C(Cl)CCS1
Product: PC1(Cl)C=CCS1
Barrier: 78.3 ± 2.1 kcal/mol
Reaction energy: 3.6 ± 0.5 kcal/mol

Reactant: PC1=C(Cl)CCS1
Product: C=CC(Cl)C(P)=S
Barrier: 80.2 ± 0.5 kcal/mol
Reaction energy: 20.6 ± 0.5 kcal/mol

Reactant: PC1=C(Cl)CCS1
Product: P=C=C(Cl)CCS
Barrier: 81.8 ± 2.1 kcal/mol
Reaction energy: 28.3 ± 0.5 kcal/mol

Reactant: PC1=C(Cl)CCS1
Product: PC1=C(CCl)CS1
Barrier: 101.4 ± 0.5 kcal/mol
Reaction energy: 16.7 ± 0.5 kcal/mol